Isomers by computed energy, kcal/mol (gas phase, no zero-point energy; best shapes found; ±0.6 kcal/mol)

CCC1=C(P)C(C=S)CN1  0
CCC(=P)/C=C(\C=S)CN  12
CCC1P/C1=C(/C=S)CN  18
CCC(P)=C=C(C=S)CN  24

BOS(C)(=O)=C/C=C/C  0
BOS(C)(=O)=CCC=C  5
[BH3-][O+]=S(C)(=O)/C=C/C=C  7

C[C@@H]1NC(=N)CC[C@@H]1N  0
[C-]#[N+]NCCC(N)CC  59
CCC(N)CCC1=NN1  65
CCC1CC/C(=N/[NH-])[NH2+]1  80

C=C=NC1=NPC(C)(CC)O1  0
C#C/N=C1\NPC(C)(CC)O1  5
C#C/N=C(/O)NPC(=C)CC  17
CCC1(C)OC(=N)N=C=CP1  18
C=C=NC1=[NH+][P-]C(C)(CC)O1  21
C#C/[NH+]=C1\N[P-]C(C)(CC)O1  36

CO[C@@]1(C)S[C@H](C)[C@H]1C  0
CO[C@@H](C)[C@]1(C)S[C@H]1C  3
CO/C(C)=C(/C)C(C)S  8

B/C=C(\O)C#CC  0
BCC(=O)C#CC  1
BCC(O)=C=C=C  20